Computed reactant, transition state and product (gas phase, no zero-point energy; from a machine-learned potential, ±0.6 kcal/mol)

CC1(O)CCOB1O → C=C1CCOB1O.O (loss of water)

Reactant (Å):
C 1.426 -0.611 -1.104
C 0.518 -0.047 -0.034
O 1.284 0.386 1.107
C -0.594 -1.000 0.421
C -1.647 -0.072 1.021
O -1.593 1.136 0.237
B -0.385 1.218 -0.389
O -0.043 2.248 -1.196
H 0.860 -0.896 -1.990
H 2.168 0.132 -1.394
H 1.948 -1.499 -0.738
H 1.797 -0.367 1.417
H -0.242 -1.753 1.128
H -1.012 -1.511 -0.449
H -2.658 -0.466 0.967
H -1.414 0.182 2.054
H -0.729 2.917 -1.238

Transition state (Å), 53.9 kcal/mol above it:
C 1.588 -0.599 -0.916
C 0.254 -0.416 -0.653
O 0.860 1.469 0.574
C -0.639 -1.409 -0.012
C -1.388 -0.573 1.043
O -1.525 0.724 0.519
B -0.391 1.083 -0.287
O -0.683 2.054 -1.259
H 2.137 0.158 -1.465
H 1.412 0.199 0.168
H 2.074 -1.558 -0.783
H 0.616 1.759 1.457
H -0.157 -2.308 0.371
H -1.349 -1.696 -0.796
H -2.372 -0.978 1.269
H -0.803 -0.565 1.972
H 0.053 2.650 -1.384

Product (Å), at 7.2 kcal/mol:
C 1.242 -1.054 -1.670
C 0.222 -0.842 -0.835
O 1.111 3.536 1.492
C -0.647 -1.897 -0.187
C -1.211 -1.189 1.053
O -1.172 0.225 0.791
B -0.314 0.493 -0.227
O -0.069 1.794 -0.555
H 1.818 -0.230 -2.072
H 0.514 4.094 1.991
H 1.552 -2.048 -1.968
H 0.544 3.033 0.899
H -0.113 -2.811 0.067
H -1.465 -2.158 -0.861
H -2.241 -1.461 1.270
H -0.603 -1.381 1.936
H 0.518 1.891 -1.304

Changing bonds at start, saddle and product (Å; atoms numbered as listed): C1–H10 1.09, 1.36, 6.36; C2–O3 1.44, 2.33, 5.04; O3–H10 2.66, 1.44, 0.96


C[C@@]1(CO)C[C@H](N=O)O1 → C=C(C)CO.O=CN=O (retro-[2+2] cycloaddition)

Reactant (Å):
C -1.189 -1.629 -0.296
C -0.226 -0.473 -0.233
C 0.536 -0.298 -1.529
O 1.426 0.793 -1.498
C -0.747 0.828 0.409
C 0.291 0.547 1.497
N 1.383 1.560 1.499
O 1.180 2.443 2.295
O 0.728 -0.643 0.869
H -1.688 -1.762 0.663
H -0.657 -2.548 -0.539
H -1.945 -1.450 -1.062
H 1.058 -1.235 -1.750
H -0.171 -0.102 -2.336
H 2.008 0.677 -0.741
H -0.554 1.726 -0.171
H -1.777 0.797 0.750
H -0.048 0.409 2.524

Transition state (Å), 50.9 kcal/mol above it:
C -1.294 -1.462 -0.057
C -0.512 -0.261 -0.413
C 0.243 -0.296 -1.696
O 1.254 0.648 -1.778
C -0.525 0.905 0.405
C 0.662 0.286 1.343
N 1.311 1.380 2.157
O 0.892 2.496 2.016
O 1.590 -0.310 0.609
H -1.896 -1.320 0.836
H -0.609 -2.297 0.081
H -1.942 -1.717 -0.900
H 0.596 -1.318 -1.869
H -0.516 -0.081 -2.463
H 1.761 0.476 -0.951
H -0.137 1.803 -0.063
H -1.419 1.050 1.003
H 0.146 -0.341 2.096

Product (Å), at 14.4 kcal/mol:
C -1.547 -1.354 -0.233
C -0.874 -0.026 -0.399
C 0.111 0.037 -1.536
O 0.837 1.239 -1.625
C -1.113 1.018 0.397
C 1.408 -0.384 1.608
N 1.750 1.029 2.046
O 2.135 1.698 1.125
O 2.029 -0.936 0.755
H -2.277 -1.332 0.573
H -0.811 -2.134 -0.021
H -2.058 -1.646 -1.151
H 0.781 -0.826 -1.461
H -0.435 -0.069 -2.476
H 1.492 1.244 -0.920
H -0.620 1.965 0.231
H -1.833 0.949 1.202
H 0.633 -0.831 2.240

Changing bonds at start, saddle and product (Å; atoms numbered as listed): C2–O9 1.47, 2.34, 3.25; C5–C6 1.53, 1.63, 3.13